Addition, calculated (gas phase, electronic energies; relative to separate molecules; closed-shell steps only; machine-learned potential)

barrier, reaction energy in kJ/mol
- CC/C(P)=N\P.O/C=C\[NH+]1[BH2-]C1 → CCC(P)(NP)C(C=O)[NH+]1[BH2-]C1: 57 ± 4, -87 ± 4
- C=CC=C=O.Cl → C/C=C\C(=O)Cl: 76 ± 2, -114 ± 2
- C=CC(O)(F)S.SC1=CCC=N1 → O[C@](F)(S)CC[C@@H]1CC=NC1=S: 95 ± 4, -132 ± 4
- BO.C=CN(C)C → CC(BO)N(C)C: 102 ± 2, -121 ± 2
- C=P.CN(C)C=C=O → CPOC#CN(C)C: 113 ± 3, -34 ± 2
- C=P.CN(C)/C=C/[Si](C)(C)C → C=PC(CN(C)C)[Si](C)(C)C: 132 ± 4, -89 ± 3
- C=CC=C=O.NN → C=CCC(=O)NN: 143 ± 2, -169 ± 2
- C/N=C1/CNO1.C=CC(=S)ON → C=NC1(CCC(=S)ON)CNO1: 149 ± 4, -75 ± 4
- C=CC=C.CC(=O)C=C=O → C=CC(C)OC(C)=C=C=O: 188 ± 2, 16 ± 2
- CN(C)/C=C/C(=O)O.[SiH4] → CN(C)C([SiH3])C=C(O)O: 189 ± 3, 20 ± 3
- C=C/C=C/N(C)C.CO → C/C=C/C(OC)N(C)C: 212 ± 3, -53 ± 3
- O=C=Cc1ccncc1.Oc1ccccc1 → O=C=C[C@]1([C@H]2C=CC=CC2=O)C=CN=CC1: 216 ± 5, 134 ± 5
- CCO.CN(C)/C=C\S → CCOC(S)CN(C)C: 225 ± 3, -63 ± 3
- CN(C)/C=C/Oc1ccccc1.P → CN(C)/C=C/OC1(P)C=CC=CC1: 234 ± 9, 57 ± 4
- CNC.CO/C=C/N(C)C → CNCC([CH-][OH+]C)N(C)C: 402 ± 3, 235 ± 3